Isomers by computed energy, kJ/mol (gas phase, no zero-point energy; best shapes found)

| isomer | energy |
|---|---|
| O=C1OCC=NC1Cl | 0 |
| O=CC/N=C\C(=O)Cl | 47 ± 2 |
| OC1=C(Cl)N=CCO1 | 59 ± 2 |
| O=C/C=N\C(Cl)C=O | 99 ± 2 |
| O=C=C(Cl)/N=C\CO | 159 ± 2 |
| OC1=[O+][CH-]C=NC1Cl | 193 ± 2 |

---

| isomer | energy |
|---|---|
| SC1C=NCC1 | 0 |
| C1C[C@H]2S[C@H]2N1 | 4 ± 2 |
| SC1=CCCN1 | 17 ± 2 |
| SC1=CNCC1 | 18 ± 2 |
| S=C1CCNC1 | 21 ± 2 |
| SC1C=CCN1 | 29 ± 2 |

---

| isomer | energy |
|---|---|
| CCC(C)(F)C(=S)/C=C\Br | 0 |
| CCSC1=C[C@H](Br)[C@@]1(C)F | 7 ± 3 |
| CCSC(/C=C\Br)=C(\C)F | 10 ± 3 |

---

| isomer | energy |
|---|---|
| O=C(O)OC/C=C/Cl | 0 |
| O=C(O)/C(Cl)=C\CO | 27 ± 2 |
| OC1(O)OCC=C1Cl | 48 ± 2 |
| OC1=C(Cl)C(O)CO1 | 81 ± 2 |

---

| isomer | energy |
|---|---|
| C=N[C@@H](N)C[C@H](O)S | 0 |
| CN1O[C@H](S)C[C@@H]1N | 101 ± 2 |
| CN(O)C(N)CC=S | 146 ± 2 |

---

| isomer | energy |
|---|---|
| O=C1CCCCC1S | 0 |
| C[C@H]1CC(=O)[C@H](S)C1 | 7 ± 2 |
| C[C@H]1CC(=O)[C@@H](S)C1 | 8 ± 2 |
| C=C(O)C1CCCS1 | 45 ± 2 |
| C=C1O[C@H](C)C[C@@H]1S | 78 ± 2 |
| C=CCC/C(O)=C/S | 113 ± 2 |
| C=CC[C@H]1S[C@]1(C)O | 119 ± 2 |
| C=CCC(S)C(=C)O | 132 ± 2 |
| C=CCC/C(O)=C\S | 134 ± 2 |

---

| isomer | energy |
|---|---|
| [SiH3]C1=CNCC1 | 0 |
| [SiH3]/C=C1\CCN1 | 76 ± 2 |
| NCCC#C[SiH3] | 83 ± 2 |
| NCCC=C=[SiH2] | 186 ± 2 |

---

| isomer | energy |
|---|---|
| OC1=CSSCC1 | 0 |
| OC1(C=S)CCS1 | 66 ± 2 |
| O[C@]1(C=S)C[C@H]1S | 112 ± 2 |
| OC(=C=S)CCS | 121 ± 2 |
| [OH+]=C(C=S)CC[S-] | 168 ± 9 |

---

| isomer | energy |
|---|---|
| C=C(C)/N=C/N(C#N)C(C)F | 0 |
| CC1=N[C@H](N(C#N)[C@@H](C)F)C1 | 28 ± 3 |
| C=C=N[C@@H](C)N(C#N)[C@@H](C)F | 60 ± 3 |

---

| isomer | energy |
|---|---|
| CCC[N+](=N/C)/C(F)=C/[S-] | 0 |
| CCC/N=C(\F)[C]SNC | 7 ± 3 |
| CCCN(NC)C(F)=C=S | 22 ± 3 |